Computed reactions and barriers (gas phase, no zero-point energy; products apart; closed-shell steps only)

CC1[NH2+][BH2-]OC([NH2:1])=[N:2]1>>CC1[NH2+][BH2-]OC(=[NH:1])[NH:2]1
broken N1–H3; formed N2–H3
reaction energy +33 ± 2 kJ/mol, barrier 201 ± 2 kJ/mol

CC1N=C([NH2:2])[O:1][BH2-][NH2+]1>>CC1[N-]C(=[NH:2])[OH+:1][BH2-][NH2+]1
broken N2–H3; formed O1–H3
reaction energy +193 ± 2 kJ/mol, barrier 245 ± 2 kJ/mol

NC1=N[CH:1]([CH3:2])[NH2+:3][BH2-]O1>>NC1=N[CH:1]=[NH+:3][BH2-]O1.[CH4:2]
broken C1–C2, N3–H4; formed C2–H4
reaction energy +6 ± 2 kJ/mol, barrier 355 ± 2 kJ/mol

CCC(C)(O)/[CH:1]=C(\C#CCl)[OH:2]>>CCC(C)(O)[CH2:1]C(C#CCl)=[O:2]
broken O2–H3; formed C1–H3
reaction energy -54 ± 3 kJ/mol, barrier 244 ± 3 kJ/mol

CC(O)(/C=C(/O)[C:2]#[C:3]Cl)[CH2:1]C>>C[C@]1(O)C=C(O)/[C:2](=[CH:3]/Cl)[C@H:1]1C
broken C1–H4; formed C1–C2, C3–H4
reaction energy -193 ± 3 kJ/mol, barrier 258 ± 9 kJ/mol

CCC(C)([OH:1])/[CH:2]=C(/O)C#[C:3]Cl>>CCC1(C)[O:1][C:3](Cl)=C=C(O)[CH2:2]1
broken O1–H4; formed O1–C3, C2–H4
reaction energy -30 ± 3 kJ/mol, barrier 264 ± 3 kJ/mol

CC[C:1](/C=C(/O)C#CCl)([CH3:2])[OH:3]>>CC[C:1](/C=C(/O)C#CCl)=[CH2:2].[OH2:3]
broken C1–O3, C2–H4; formed O3–H4
reaction energy +41 ± 3 kJ/mol, barrier 278 ± 3 kJ/mol

CC[C:1](O)(/C=C(/O)C#[C:3]Cl)[CH3:2]>>CC/[C:1](O)=C\C(O)=C=[C:3](Cl)[CH3:2]
broken C1–C2; formed C2–C3
reaction energy -63 ± 3 kJ/mol, barrier 290 ± 3 kJ/mol

Cc1c(F)c([CH2:1]C)o[cH:2]1>>CC1=C(F)/C(=[CH:1]\C)O[CH2:2]1
broken C1–H3; formed C2–H3
reaction energy +48 ± 3 kJ/mol, barrier 353 ± 3 kJ/mol

C[CH2:1][c:2]1c(F)[c:4](C)c[o:3]1>>C[CH:1]=[C:2]=C(F)[CH:4](C)C=[O:3]
broken C1–H5, C2–O3; formed C4–H5
reaction energy +131 ± 3 kJ/mol, barrier 443 ± 3 kJ/mol

Cc1co[c:3]([CH2:2][CH3:1])c1F>>Cc1co[cH:3]c1F.[CH2:1]=[CH2:2]
broken C1–H4, C2–C3; formed C3–H4
reaction energy +128 ± 3 kJ/mol, barrier 497 ± 3 kJ/mol

C1C[C@@H:2](N=[CH2:1])[C@@H:3]([CH3:4])O1>>C(C/[CH:2]=N/[CH3:1])O[CH:3]=[CH2:4]
broken C2–C3, C4–H5; formed C1–H5
reaction energy +58 ± 2 kJ/mol, barrier 223 ± 2 kJ/mol

C=N[C@@H]1CC[O:1][C@@H:2]1[CH3:3]>>C=NC(CC[OH:1])[CH:2]=[CH2:3]
broken O1–C2, C3–H4; formed O1–H4
reaction energy +49 ± 2 kJ/mol, barrier 286 ± 2 kJ/mol

C=N[C@H]1[C@@H](C)[O:3][CH2:2][CH2:1]1>>C=N[C@@H]([C@@H](C)[OH:3])[CH:1]=[CH2:2]
broken C1–H4, C2–O3; formed O3–H4
reaction energy +35 ± 2 kJ/mol, barrier 356 ± 2 kJ/mol